Computed reactions, easiest found (electronic energies, gas phase; reactants and products apart; closed-shell steps only)

C/C=C(\CO)N(C)OC

| product | barrier (kcal/mol) | reaction energy (kcal/mol) | kind |
|---|---|---|---|
| C=O.CC/C(CO)=N\C | 29.1 ± 0.7 | -26.8 ± 0.6 | loss of formaldehyde |
| C=N/C(=C/C)CO.CO | 51.0 ± 0.6 | -16.0 ± 0.6 | loss of methanol |
| CC/C(C[O-])=[N+](/C)OC | 51.5 ± 0.6 | 40.9 ± 0.6 | [1,4] hydrogen shift |
| C=CC(=C)N(C)OC.O | 71.2 ± 0.7 | 10.6 ± 0.6 | loss of water |

* * *

CN1C(=O)CCCC1=C=O

| product | barrier (kcal/mol) | reaction energy (kcal/mol) | kind |
|---|---|---|---|
| CN1C(=C=O)CCC=C1O | 67.0 ± 0.7 | 23.4 ± 0.7 | [1,3] hydrogen shift |
| C[N+]1=C(C=O)CCC=C1[O-] | 68.6 ± 2.1 | 31.6 ± 2.1 | [1,5] hydrogen shift |
| CNC(=C=O)CCC=C=O | 78.7 ± 0.7 | 38.3 ± 0.7 |  |
| CNC(=O)CCC=C=C=O | 84.8 ± 0.7 | 21.8 ± 0.7 |  |

* * *

C=C=C1CC1=C.ONCN1CN1

| product | barrier (kcal/mol) | reaction energy (kcal/mol) | kind |
|---|---|---|---|
| C=C(C1=C(C)C1)C1NN1CNO | 59.1 ± 0.8 | -41.5 ± 0.8 | addition |

* * *

C=C/C(CBr)=[O+]\C(C)=O

| product | barrier (kcal/mol) | reaction energy (kcal/mol) | kind |
|---|---|---|---|
| CC1=[O+]CC=C(CBr)O1 | 12.4 ± 0.6 | -11.3 ± 0.7 | ring closure (ring of 6) |